Lowest calculated barriers found (electronic energies, gas phase; reactants and products apart; closed-shell steps only; from a machine-learned potential)

product, barrier, reaction energy (kcal/mol)

Reactions of C=C(N)N=C=O.S=C=NCS
C/C(N)=N\C(=O)SCN=C=S	10.3 ± 0.8	-32.1 ± 0.8
N/C(CC(S)N=C=S)=N/C=O	58.8 ± 0.8	-21.4 ± 0.8
Reactions of C=C(C)OPC.FC1C2=C1N2
CPO[C@@]1(C)C[C@]12N[C][C@H]2F	11.2 ± 0.8	-64.3 ± 0.8
Reactions of CCC(=N)C(=C=O)C(C)(C)C
C/C=C(\N)C(=C=O)C(C)(C)C	68.2 ± 0.8	6.2 ± 0.8
C=C(C)C.CCC(=N)C#CO	70.6 ± 0.8	57.0 ± 0.8
C=C.CC(C)(C)C(=C=N)C=O	77.0 ± 0.8	34.2 ± 0.8
CC.CC(C)(C)C(=C=O)C#N	102.3 ± 0.8	9.4 ± 0.8
CC/N=C/C(=C=O)C(C)(C)C	102.4 ± 2.4	6.8 ± 0.8
Reactions of C/C=N\OC1(F)C=CNN1
C/C=N\Oc1cc[nH]n1.F	26.2 ± 0.7	-13.5 ± 0.7
C[C@@H](N=O)[C@@H]1C=C(F)NN1	48.8 ± 0.7	21.5 ± 0.7
C[C@@H](N=O)[C@H]1C=C(F)NN1	53.6 ± 0.7	21.3 ± 0.7
Reactions of CC(=O)/[NH+]=C(\C)C(F)(F)F
C=C(/[NH+]=C(/C)O)C(F)(F)F	23.9 ± 0.7	-5.6 ± 0.7
C=C(O)/[NH+]=C(\C)C(F)(F)F	79.3 ± 0.7	9.7 ± 0.7
Reactions of O=CC1(F)CC1
FC1=COCC1	54.3 ± 2.0	-0.6 ± 0.4
CCC(F)=C=O	58.7 ± 0.5	6.4 ± 0.4
C=C/C(F)=C\O	66.0 ± 2.0	2.0 ± 0.4
O[C@@H]1[C@@H]2C[C@]12F	72.8 ± 0.4	33.0 ± 0.4
F[C@@]12CC[C@@H]1O2	75.2 ± 0.4	19.0 ± 0.4
F.O=CC1=CC1	81.9 ± 0.4	38.5 ± 0.4
FC1OC12CC2	82.5 ± 0.4	26.8 ± 0.4
F.O=C=C1CC1	89.5 ± 0.4	22.1 ± 0.4